[1,3] shift of a group: 25 computed examples (gas phase, electronic energies; closed-shell steps only)

barrier in kJ/mol
COCOCNC(C)=O>>COCOCOC(C)=N  288 ± 3
O=C(Br)C[N+](=O)[O-]>>C=[N+]([O-])OC(=O)Br  233 ± 2
CC(=O)CC(=O)Br>>C=C(C)OC(=O)Br  243 ± 2
C/C(C(=O)O)=C1\CN1>>CC1(C(=O)O)CC1=N  175 ± 9
Cc1ccc(/C=C/C(C=O)[N+](=O)[O-])cc1>>Cc1ccc(/C=C/C=[N+](/[O-])OC=O)cc1  203 ± 5
C#CCC(=O)Br>>C=C=CC(=O)Br  306 ± 2
CSC(=O)CC=N>>COC(=S)CC=N  277 ± 2
CP(C)CC(=O)Br>>C=C(Br)OP(C)C  255 ± 2
O=CC/C=C\OC(F)(F)F>>O=CCC(C=O)C(F)(F)F  396 ± 9
O=CC/C=C\[SiH3]>>C=CC([SiH3])C=O  257 ± 2
O=CC(/C=C/B(O)O)C(F)F>>O=CC(/C=C\C(F)F)B(O)O  219 ± 4
O=CC/C=C/Br>>C=CC(Br)C=O  273 ± 2
S=NC1=C2SC2N1>>S=NC12NC=C1S2  105 ± 9
C=CC(Br)C=O>>O=C/C=C\CBr  191 ± 9
C=CC(C=C)C=O>>C=C/C=C\CC=O  246 ± 2
C#CC(C)(C)SC>>CSC=C=C(C)C  227 ± 2
CN(C)/C=C/C(Cl)C=O>>CN(C)C(Cl)/C=C\C=O  78 ± 3
C=CC(C=O)C=O>>O=C/C=C/CC=O  199 ± 2
O=CC/C=C/Cl>>C=CC(Cl)C=O  244 ± 2
CCCC1=C(Cl)OCC1C>>CCC[C@@]1(C(=O)Cl)C[C@@H]1C  211 ± 9
C=[N+]([BH2-]C)CCCl>>BN(CC)CCCl  192 ± 2
CC#CCOCOC>>C=C=C(C)OCOC  306 ± 1
CC(C)C(=O)N(F)C#CF>>CC(C)C(=O)N=C=C(F)F  158 ± 3
COC(C=O)/C=C/N(C)C>>CO/C=C/C(C=O)N(C)C  248 ± 3
OCOC(O)=S>>O=C(O)SCO  184 ± 2